Isomers by computed energy, kcal/mol (electronic energies, gas phase; best shapes found; ±0.4 kcal/mol)

C=CC1=C(C)CC(O)O1  0.0
C=CC(=O)C(C)CC=O  0.1
C=C1CC(O)O/C1=C/C  3.6
C=C/C(O)=C(\C)CC=O  7.6
C=CC(=O)C(C)/C=C/O  9.3
C=C[C-]1[OH+]C(O)C=C1C  66.6